Loss of propene: 12 computed examples (electronic energies, gas phase; products apart; closed-shell steps only)

(barrier, reaction energy; kcal/mol)
CCCN(C#COC)CC → C=CC.CCNC#COC: 79.7 ± 0.7, 19.9 ± 0.7
C=CC/C(C=C)=C/N → C=CC.C=CC#CN: 76.0 ± 0.6, 40.3 ± 0.6
C=CCC=C=NC(C)C → C=CC.C=CCCC#N: 39.0 ± 0.7, -4.5 ± 0.6
CC(C)NC#CCF → C=CC.NC#CCF: 75.9 ± 0.6, 21.2 ± 0.6
CCCC(=O)OC(=O)CC(C)C → C=C(O)OC(=O)CCC.C=CC: 68.7 ± 0.5, 43.5 ± 0.5
C=C(C)[SiH2]O → C=CC.O=[SiH2]: 64.9 ± 0.4, 45.4 ± 0.4
CC(C)[C@H]1C(=O)N2C[C@H]12 → C=CC.OC1=CC2CN12: 73.8 ± 0.7, 52.6 ± 0.6
CC(O)C[SiH2]N → C=CC.N[SiH2]O: 32.3 ± 0.4, -11.8 ± 0.4
C=CCC1(F)CCO1 → C=CC.FC1=CCO1: 72.8 ± 0.6, 38.4 ± 0.6
CC(C)=NC(C)C → C=CC.CC(C)=N: 73.5 ± 0.5, 20.0 ± 0.5
C=C=C=COCCC → C=C=CC=O.C=CC: 50.2 ± 0.3, -1.7 ± 0.3
CC(C)CC(=O)OC(=O)C[SiH3] → C=C(O)OC(=O)C[SiH3].C=CC: 68.0 ± 0.8, 44.4 ± 0.8